Calculated reactions, lowest barriers found (electronic energies, gas phase; products apart; closed-shell steps only; from a machine-learned potential)

C=C(C)OC(CF)OC

| product | reaction energy (kcal/mol) | barrier (kcal/mol) | kind |
|---|---|---|---|
| CC(C)=O.CO/C=C/F | 10.0 ± 0.6 | 48.6 ± 0.6 | loss of acetone |
| CC(C)=O.CO/C=C\F | 10.1 ± 0.6 | 49.8 ± 0.6 | loss of acetone |
| COC(CF)CC(C)=O | -16.0 ± 0.6 | 65.4 ± 0.6 | [1,3] shift of a group |
| C=C(C)OC(=C)OC.F | 10.1 ± 0.6 | 75.8 ± 0.6 | loss of hydrogen fluoride |
| C=C(C)OC(F)COC | 0.1 ± 0.6 | 76.0 ± 0.6 |  |
| C=C(C)O/C=C/F.CO | 24.4 ± 0.6 | 77.8 ± 0.7 | loss of methanol |
| C#CC.COC(O)CF | 29.0 ± 0.6 | 86.3 ± 0.6 |  |

C=C(C=O)CC(C)/C(C)=C\N

| product | reaction energy (kcal/mol) | barrier (kcal/mol) | kind |
|---|---|---|---|
| C[C@H]1C[C@H](C=O)C[C@@]1(C)C=N | -12.3 ± 0.8 | 33.4 ± 0.8 |  |
| C[C@H]1C[C@@H](C=O)C[C@]1(C)C=N | -12.3 ± 0.8 | 33.8 ± 0.8 |  |
| C=C(C=O)C[C@H](C)[C@H](C)C=N | 2.4 ± 0.8 | 80.2 ± 0.8 |  |

[BH3-]/[O+]=C/C=C/B(O)O

| product | reaction energy (kcal/mol) | barrier (kcal/mol) | kind |
|---|---|---|---|
| BOC/C=C/B(O)O | -35.0 ± 0.6 | 17.6 ± 0.6 | [1,3] hydrogen shift |

CC1(O)CON1

| product | reaction energy (kcal/mol) | barrier (kcal/mol) | kind |
|---|---|---|---|
| C=O.CC(=N)O | -37.2 ± 0.4 | 39.7 ± 2.0 | retro-[2+2] cycloaddition |
| CC(=O)CON | -12.2 ± 0.4 | 40.9 ± 0.4 |  |
| CC1(NO)CO1 | 5.2 ± 0.4 | 67.1 ± 0.5 |  |
| CC1=CON1.O | 20.4 ± 0.4 | 68.7 ± 0.4 | loss of water |
| C=C1CON1.O | 22.4 ± 0.4 | 70.2 ± 0.4 | loss of water |
| CC1(CO)NO1 | -3.7 ± 0.4 | 77.3 ± 0.5 |  |

C=C=C(C)C1(C)CCO1

| product | reaction energy (kcal/mol) | barrier (kcal/mol) | kind |
|---|---|---|---|
| C=C/C(C)=C(/C)CC=O | -28.6 ± 0.4 | 49.8 ± 0.4 |  |
| C=C=C(C)C(=C)C.C=O | 10.0 ± 0.4 | 52.8 ± 2.0 | retro-[2+2] cycloaddition |
| C=C1OCCC(C)=C1C | -37.7 ± 0.4 | 52.8 ± 0.4 | [1,3] shift of a group |
| CC#CC.CC1=CCO1 | 25.5 ± 0.4 | 62.5 ± 0.4 |  |
| C=C=C(C)C(=C)CCO | -9.3 ± 0.4 | 64.8 ± 0.4 |  |
| C#C/C(C)=C(\C)OCC | -3.3 ± 0.4 | 71.6 ± 0.4 |  |

CC1=NC(F)(Cl)SNC1

| product | reaction energy (kcal/mol) | barrier (kcal/mol) | kind |
|---|---|---|---|
| CC1=CNSC(F)=N1.Cl | 13.9 ± 0.6 | 38.6 ± 0.7 | loss of hydrogen chloride |
| CC1=N[C-](Cl)[S+]=NC1.F | 22.7 ± 0.6 | 46.5 ± 0.6 | loss of hydrogen fluoride |
| C=C(C)/N=C(\F)Cl.N=S | 52.0 ± 2.1 | 57.8 ± 0.6 | retro-[4+2] cycloaddition |
| CC(=C/NS)/N=C(\F)Cl | 12.9 ± 0.7 | 60.3 ± 0.6 |  |
| C=C1CNSC(F)(Cl)N1 | 5.5 ± 0.6 | 65.5 ± 0.6 | [1,3] hydrogen shift |

O=C=NC1(Br)CNC1=O

| product | reaction energy (kcal/mol) | barrier (kcal/mol) | kind |
|---|---|---|---|
| O=C1N=C(Br)CN1.[C-]#[O+] | -4.7 ± 0.6 | 47.0 ± 0.6 | loss of carbon monoxide |
| C=C(Br)N=C=O.N=C=O | 6.0 ± 0.6 | 55.4 ± 0.7 | retro-[2+2] cycloaddition |
| O=C1N=C(Br)C2(CN2)O1 | 18.3 ± 0.6 | 57.3 ± 0.6 |  |
| Br.O=C=NC1=CNC1=O | 31.1 ± 0.6 | 57.9 ± 2.1 | loss of hydrogen bromide |
| O=C=NC1(Br)CN=C1O | 15.7 ± 0.6 | 66.0 ± 0.6 | [1,3] hydrogen shift |
| O=C1N=C(Br)CNC1=O | -2.1 ± 0.6 | 66.2 ± 0.7 | [1,3] shift of a group |
| O=C1N2CC1(Br)N=C2O | 41.4 ± 0.6 | 82.5 ± 0.6 |  |
| O=C=NCC(Br)N=C=O | -10.2 ± 0.6 | 96.6 ± 0.6 |  |

SC1=C(Br)NCC1

| product | reaction energy (kcal/mol) | barrier (kcal/mol) | kind |
|---|---|---|---|
| S=C1CCNC1Br | -6.5 ± 0.5 | 65.3 ± 0.5 | [1,3] hydrogen shift |
| SC1=CCN=C1Br.[H][H] | 23.3 ± 0.5 | 66.7 ± 0.5 | loss of hydrogen |
| SC1(Br)C=NCC1 | -4.0 ± 0.5 | 76.5 ± 2.1 |  |
| S=C1CCN=C1Br.[H][H] | 24.4 ± 0.5 | 82.4 ± 0.5 | loss of hydrogen |